Calculated reactions, lowest barriers found (gas phase, no zero-point energy; products apart; closed-shell steps only)

{"reactant": "C=C(CC)NC1=C(N)OCC1", "reactions_kcal_mol": [{"product": "CC/C(C)=N\\C1=C(N)OCC1", "reaction_energy": -6, "barrier": 60, "error": 1, "type": "[1,3] hydrogen shift"}, {"product": "CC/C(C)=N/C1CCOC1=N", "reaction_energy": -13, "barrier": 64, "error": 1}, {"product": "C=CCC.N=C1CCOC1=N", "reaction_energy": 13, "barrier": 66, "error": 1}, {"product": "C=C(CC)NC(=C=N)CCO", "reaction_energy": 25, "barrier": 71, "error": 1}]}
{"reactant": "C/C=C1\\N=C=C(C)O1", "reactions_kcal_mol": [{"product": "CC=C=[N+]=C=C(C)[O-]", "reaction_energy": -5, "barrier": 11, "error": 2, "type": "ring opening"}, {"product": "C=C1[C]N=C(CC)O1", "reaction_energy": -9, "barrier": 71, "error": 2, "type": "[1,6] hydrogen shift"}, {"product": "C=CC1=N[C]C(C)O1", "reaction_energy": -9, "barrier": 72, "error": 2, "type": "[1,6] hydrogen shift"}]}
{"reactant": "CON(S)CC(C)Br", "reactions_kcal_mol": [{"product": "CC(Br)CN=S.CO", "reaction_energy": 0, "barrier": 38, "error": 2, "type": "loss of methanol"}, {"product": "Br.C=CCN(S)OC", "reaction_energy": 26, "barrier": 58, "error": 1, "type": "loss of hydrogen bromide"}]}
{"reactant": "NCSB(N)CN", "reactions_kcal_mol": [{"product": "NC[NH2+]C[B-](N)=S", "reaction_energy": 8, "barrier": 43, "error": 1, "type": "[1,4] shift of a group"}, {"product": "C=N.NCB(N)S", "reaction_energy": 20, "barrier": 50, "error": 1}]}
{"reactant": "C1SC[C@H]2C[C@@H]1C2", "reactions_kcal_mol": [{"product": "C=CCSCC=C", "reaction_energy": 14, "barrier": 66, "error": 2}, {"product": "SCC1C=CCC1", "reaction_energy": -6, "barrier": 88, "error": 2}, {"product": "C[C@]12C[C@H](CS1)C2", "reaction_energy": 0, "barrier": 92, "error": 1}]}
{"reactant": "C=C(C)N=C=C1CCCC1", "reactions_kcal_mol": [{"product": "C=C=C.N#CC1CCCC1", "reaction_energy": 10, "barrier": 53, "error": 1}, {"product": "C/C1=N\\C#CCCCCC1", "reaction_energy": 42, "barrier": 93, "error": 2, "type": "[1,5] shift of a group"}]}